Easiest reactions found, calculated (electronic energies, gas phase; relative to separate molecules; products apart, ions in contact)

Start: C=C(OC(C=O)OC)N(C)N

| product | reaction energy (kcal/mol) | barrier (kcal/mol) | kind |
|---|---|---|---|
| CO/C=C/OCC(=O)N(C)N | -8 ± 1 | 33 ± 1 | [3,3] sigmatropic shift |
| C=C(O/C=C/O)N(C)N.C=O | 24 ± 1 | 60 ± 1 | loss of formaldehyde |
| C#CN(C)N.COC(O)C=O | 35 ± 1 | 63 ± 1 |  |
| C=NC(=C)OC(C=O)OC.N | -5 ± 1 | 70 ± 1 | loss of ammonia |
| CCC(=O)N(C)N.O=CC=O | -23 ± 1 | 75 ± 1 |  |

---

Start: COC(=O)OC#N

| product | reaction energy (kcal/mol) | barrier (kcal/mol) | kind |
|---|---|---|---|
| COC(=O)N=C=O | -27 ± 1 | 52 ± 1 | [1,3] shift of a group |
| C#N.C=O.O=C=O | -4 ± 1 | 82 ± 1 |  |
| N=C1COC(=O)O1 | -24 ± 1 | 88 ± 1 |  |
| N#COC1(O)CO1 | 32 ± 1 | 95 ± 1 |  |

---

Start: COC1(Cl)C=CC1

| product | reaction energy (kcal/mol) | barrier (kcal/mol) | kind |
|---|---|---|---|
| COC1=CC(Cl)C1 | -5 ± 1 | 32 ± 1 | [1,3] shift of a group |
| C=C/C=C(/Cl)OC | -8 ± 1 | 38 ± 1 | ring opening |
| C=O.ClC1=CCC1 | 13 ± 1 | 55 ± 1 | loss of formaldehyde |
| CCl.O=C1C=CC1 | 1 ± 1 | 68 ± 1 | loss of chloromethane |

---

Start: N/N=N/C(O)F.S=NC1C=N1

| product | reaction energy (kcal/mol) | barrier (kcal/mol) | kind |
|---|---|---|---|
| N=NN([C@H]1N[C@@H]1N=S)[C@H](O)F | -23 ± 2 | 12 ± 2 | addition |
| NN1N(C(O)F)C=NC2N=S21 | -25 ± 2 | 27 ± 2 |  |

---

Start: CC1=[PH]2N3CCC132

| product | reaction energy (kcal/mol) | barrier (kcal/mol) | kind |
|---|---|---|---|
| CC(=P)C1=NCC1 | -16 ± 1 | 16 ± 1 |  |
| CC#CCCN=P | -4 ± 1 | 45 ± 1 |  |

---

Start: CC(=O)[S+](C)CCl

| product | reaction energy (kcal/mol) | barrier (kcal/mol) | kind |
|---|---|---|---|
| C/[S+]=C(\C)OCCl | -1 ± 1 | 44 ± 1 | [1,3] shift of a group |
| CO/C(C)=[S+]/CCl | 1 ± 1 | 58 ± 1 | [1,3] shift of a group |
| CC(=[OH+])CSCCl | -4 ± 1 | 66 ± 1 |  |
| C.C/[S+]=C/Cl.[C-]#[O+] | 24 ± 1 | 74 ± 1 |  |